Easiest reactions found, calculated (electronic energies, gas phase; relative to separate molecules; products apart, ions in contact; closed-shell steps only)

{
 "reactant": "C[C@H]1ONS[C@H]1C",
 "reactions_kcal_mol": [
  {
   "product": "CCC(C)=O.N=S",
   "reaction_energy": 0.1,
   "barrier": 55.8,
   "error": 2.1
  },
  {
   "product": "C=CC(C)S[NH2+][O-]",
   "reaction_energy": 31.8,
   "barrier": 58.2,
   "error": 0.5
  },
  {
   "product": "C=CC(C)SNO",
   "reaction_energy": 12.4,
   "barrier": 63.4,
   "error": 0.5
  },
  {
   "product": "C=CC(C)ONS",
   "reaction_energy": 20.2,
   "barrier": 68.1,
   "error": 0.6
  },
  {
   "product": "CC1CCSNO1",
   "reaction_energy": -1.5,
   "barrier": 92.3,
   "error": 0.5
  }
 ]
}

{
 "reactant": "CC/C(=C(\\C)OC)C(C)C",
 "reactions_kcal_mol": [
  {
   "product": "C=C=C(CC)C(C)C.CO",
   "reaction_energy": 28.1,
   "barrier": 77.0,
   "error": 0.4,
   "type": "loss of methanol"
  },
  {
   "product": "C.C=C(OC)C(=C)C(C)C",
   "reaction_energy": 14.9,
   "barrier": 79.0,
   "error": 2.0,
   "type": "loss of methane"
  }
 ]
}

{
 "reactant": "CSC1=CCN1.C[C@H]1C(=S)[C@@H]1Br",
 "reactions_kcal_mol": [
  {
   "product": "CS[C@@]12NC[C@@H]1[C@@]1(S2)[C@H](C)[C@H]1Br",
   "reaction_energy": -42.9,
   "barrier": 0.8,
   "error": 0.9,
   "type": "[2+2] cycloaddition"
  },
  {
   "product": "CS[C@]1(S[C@@H]2[C@H](C)[C@H]2Br)C=CN1",
   "reaction_energy": -30.8,
   "barrier": 17.2,
   "error": 0.9,
   "type": "addition"
  },
  {
   "product": "CC1=CC1=S.CSC1=[NH+]CC1.[Br-]",
   "reaction_energy": -19.8,
   "barrier": 20.1,
   "error": 0.9,
   "type": "loss of bromide"
  },
  {
   "product": "CS[C@@H]1NC[C@H]1SC1=C(Br)[C@H]1C",
   "reaction_energy": -16.2,
   "barrier": 30.3,
   "error": 0.9,
   "type": "addition"
  }
 ]
}

{
 "reactant": "C/C=N/[C@H](Cl)O[C@H](C)NC",
 "reactions_kcal_mol": [
  {
   "product": "CC/N=C\\Cl.CNC(C)=O",
   "reaction_energy": -11.4,
   "barrier": 38.1,
   "error": 0.7
  },
  {
   "product": "CC/N=C/Cl.CNC(C)=O",
   "reaction_energy": -9.0,
   "barrier": 46.9,
   "error": 0.7
  },
  {
   "product": "C.C/C=N/C(Cl)O/C=N/C",
   "reaction_energy": 11.7,
   "barrier": 106.5,
   "error": 0.7,
   "type": "loss of methane"
  }
 ]
}